Calculated reactions, lowest barriers found (gas phase, no zero-point energy; reactants and products apart; closed-shell steps only; from a machine-learned potential)

Reactant: C[C@@H]1S[C@@H]([SiH3])N=C1S
Product: C[C@@H]1S[C@@H]([SiH3])NC1=S
Barrier: 131 ± 2 kJ/mol
Reaction energy: -25 ± 2 kJ/mol

Reactant: C[C@@H]1S[C@@H]([SiH3])N=C1S
Product: C[C@@H]1S[C@]1(S)/N=C\[SiH3]
Barrier: 182 ± 2 kJ/mol
Reaction energy: 114 ± 2 kJ/mol

Reactant: C[C@@H]1S[C@@H]([SiH3])N=C1S
Product: CC1S[SiH2]CN=C1S
Barrier: 247 ± 2 kJ/mol
Reaction energy: -76 ± 2 kJ/mol

Reactant: C[C@@H]1S[C@@H]([SiH3])N=C1S
Product: CC(=S)C(S)/N=C\[SiH3]
Barrier: 275 ± 2 kJ/mol
Reaction energy: 124 ± 2 kJ/mol

Reactant: C[C@@H]1S[C@@H]([SiH3])N=C1S
Product: CC(S)(C=S)/N=C\[SiH3]
Barrier: 314 ± 3 kJ/mol
Reaction energy: 135 ± 2 kJ/mol

Reactant: C[C@@H]1S[C@@H]([SiH3])N=C1S
Product: CCSC([SiH3])N=C=S
Barrier: 318 ± 2 kJ/mol
Reaction energy: 21 ± 2 kJ/mol

Reactant: C[C@@H]1S[C@@H]([SiH3])N=C1S
Product: C.[SiH3]c1nc(S)cs1
Barrier: 321 ± 2 kJ/mol
Reaction energy: 10 ± 2 kJ/mol

---

Reactant: CC/C(=N\OC)C(=S)S
Product: C/C=C(\[N-][OH+]C)C(=S)S
Barrier: 283 ± 3 kJ/mol
Reaction energy: 249 ± 3 kJ/mol

Reactant: CC/C(=N\OC)C(=S)S
Product: C.C/C=C(\N=O)C(=S)S
Barrier: 315 ± 3 kJ/mol
Reaction energy: 124 ± 3 kJ/mol

---

Reactant: C=C(CC)C(C)(C)CSC
Product: C=C(CC)CC(C)(C)SC
Barrier: 374 ± 9 kJ/mol
Reaction energy: -6 ± 3 kJ/mol

---

Reactant: CC(=O)N1CCCO1
Product: C/C(O)=N/CCC=O
Barrier: 233 ± 3 kJ/mol
Reaction energy: -111 ± 2 kJ/mol

Reactant: CC(=O)N1CCCO1
Product: C=C([O-])[NH+]1CCCO1
Barrier: 293 ± 2 kJ/mol
Reaction energy: 167 ± 2 kJ/mol

Reactant: CC(=O)N1CCCO1
Product: O=C1CN1CCCO
Barrier: 294 ± 2 kJ/mol
Reaction energy: 42 ± 2 kJ/mol

Reactant: CC(=O)N1CCCO1
Product: C=C(O)N1CCCO1
Barrier: 294 ± 2 kJ/mol
Reaction energy: 90 ± 2 kJ/mol

Reactant: CC(=O)N1CCCO1
Product: C=CCO/N=C(/C)O
Barrier: 317 ± 2 kJ/mol
Reaction energy: 66 ± 2 kJ/mol

---

Reactant: CNOC(C)C[SiH3]
Product: C=CC.CNO[SiH3]
Barrier: 155 ± 2 kJ/mol
Reaction energy: -5 ± 2 kJ/mol

Reactant: CNOC(C)C[SiH3]
Product: C=N.CC(O)C[SiH3]
Barrier: 251 ± 2 kJ/mol
Reaction energy: -65 ± 2 kJ/mol

---

Reactant: CNCCP.CSC=C=CN
Product: CNCCPC(/C=C/N)SC
Barrier: 112 ± 9 kJ/mol
Reaction energy: -157 ± 3 kJ/mol

Reactant: CNCCP.CSC=C=CN
Product: CNCC[PH2+]/C(=C/SC)[CH-]N
Barrier: 117 ± 3 kJ/mol
Reaction energy: 54 ± 3 kJ/mol

---

Reactant: CO[C@@H]1CO[C@@]1(C)N
Product: C=O.CO/C=C(\C)N
Barrier: 173 ± 2 kJ/mol
Reaction energy: 82 ± 2 kJ/mol

---

Reactant: N[C@@H]1COC[C@@H]1CF
Product: C=C1COCC1N.F
Barrier: 264 ± 2 kJ/mol
Reaction energy: 50 ± 2 kJ/mol

Reactant: N[C@@H]1COC[C@@H]1CF
Product: C=C(CF)C(N)CO
Barrier: 344 ± 2 kJ/mol
Reaction energy: 29 ± 2 kJ/mol

Reactant: N[C@@H]1COC[C@@H]1CF
Product: C=C(N)C(CO)CF
Barrier: 362 ± 2 kJ/mol
Reaction energy: 8 ± 2 kJ/mol

Reactant: N[C@@H]1COC[C@@H]1CF
Product: C[C@H](CF)[C@H](N)C=O
Barrier: 363 ± 9 kJ/mol
Reaction energy: -24 ± 2 kJ/mol

Reactant: N[C@@H]1COC[C@@H]1CF
Product: N=CCOCCCF
Barrier: 425 ± 2 kJ/mol
Reaction energy: 52 ± 2 kJ/mol